Calculated reaction energies (gas phase, no zero-point energy; products apart; closed-shell steps only)

O=C1C=NNSN1
→ OC1=NSNN=C1: ΔE = +0.30 ± 0.02 eV
→ O=C1C=NN[NH+]1[S-]: ΔE = +1.46 ± 0.02 eV
→ [O-]C1=NS[NH2+]N=C1: ΔE = +1.52 ± 0.02 eV
→ N=C(O)/C=N\N=S: ΔE = +0.84 ± 0.02 eV
→ [O-]C1=CN=NS[NH2+]1: ΔE = +1.31 ± 0.02 eV
→ NC(=O)/C=N\N=S: ΔE = +0.36 ± 0.02 eV
→ N=NC=C=O.N=S: ΔE = +2.71 ± 0.09 eV
→ OC1=C=NNSN1: ΔE = +2.33 ± 0.02 eV